Calculated reactions (gas phase, no zero-point energy; ±0.7 kcal/mol)

**C=N/N=C(/Cl)OC**
- C=[N+](C)/N=C(\[O-])Cl: barrier 46 kcal/mol  ([1,4] shift of a group)
**CB1CC(=O)C(=N)C(F)O1**
- CB(F)CC(=O)C(=N)C=O: barrier 35 kcal/mol
- CBCC(=O)C(=N)C(=O)F: barrier 61 kcal/mol
- CB1C=C([O-])C(=[NH2+])C(F)O1: barrier 66 kcal/mol  ([1,4] hydrogen shift)
- CB1C=C(O)C(=N)C(F)O1: barrier 70 kcal/mol  ([1,3] hydrogen shift)
- CB1CC(=O)C(F)O1.[C-]#[NH+]: barrier 71 kcal/mol
- CB(C=C=O)OC(F)C=N: barrier 85 kcal/mol
**C=c1[nH]cc/c1=C/O**
- Cc1[nH]ccc1C=O: barrier 12 kcal/mol  ([1,5] hydrogen shift)
- C=C1N=CC=C1CO: barrier 92 kcal/mol  ([1,5] hydrogen shift)